C=C=CP(C)C with 10 partners: lowest calculated barriers found (gas phase, no zero-point energy; relative to separate molecules; from a machine-learned potential)

| partner | products | barrier (kcal/mol) | reaction energy (kcal/mol) |
|---|---|---|---|
| nitrone | CN1CC/C(=C\P(C)C)O1 | 13.6 ± 0.7 | -47.9 ± 0.7 |
| 1,3-butadiene | C=C1CC=CCC1P(C)C | 23.4 ± 0.7 | -53.1 ± 0.7 |
| 1-methoxybutadiene | C=C1CC=C[C@@H](OC)[C@H]1P(C)C | 25.6 ± 0.9 | -48.5 ± 0.8 |
| hydrogen chloride | C=CC=P(C)(C)Cl | 25.8 ± 0.5 | -26.9 ± 0.5 |
| hydrogen cyanide | CP(C)C#CCC=N | 32.0 ± 0.6 | -12.5 ± 0.6 |
| phenol | C=C1[C@@H](P(C)C)[C@H]2C=C[C@]1(O)C=C2 | 33.1 ± 0.9 | -4.9 ± 0.9 |
| hydrogen sulfide | C=CC(S)P(C)C | 40.7 ± 2.1 | -29.4 ± 0.5 |
| hydrogen fluoride | C/C(F)=C/P(C)C | 44.0 ± 0.5 | -26.5 ± 0.5 |
| ethanol | C=C(CP(C)C)OCC | 46.0 ± 0.6 | -32.6 ± 0.6 |
| silane | CP(C)/C=C\C[SiH3] | 47.3 ± 0.5 | -41.0 ± 0.5 |